Addition, calculated (gas phase, no zero-point energy; relative to separate molecules; closed-shell steps only; machine-learned potential)

(barrier, reaction energy; kcal/mol)
C=CCC1C=CCC1.F | FCCCC1C=CCC1 | 50.1 ± 0.6 | -12.7 ± 0.6
Br.SC1C=CCC1 | S[C@@H]1CC[C@@H](Br)C1 | 30.1 ± 0.5 | -19.6 ± 0.5
C1=CCCC1.C=P | CPC1C=CCC1 | 21.7 ± 0.5 | -29.5 ± 0.5
CO.COC(=O)C1C=CCC1 | COC(O)(OC)C1C=CCC1 | 38.3 ± 0.4 | +0.8 ± 0.4
C=P.COC(=O)C1C=CCC1 | COC(=O)[C@@H]1CC=C[C@H]1CP | 21.8 ± 0.8 | -25.3 ± 0.8
C=P.O=C(O)C1C=CCC1 | C=PO[C@@H](O)[C@@H]1C=CCC1 | 45.1 ± 0.7 | -9.9 ± 0.7
C=CC1C=CCC1.Cl | C=C[C@@H]1CC[C@H](Cl)C1 | 35.5 ± 0.6 | -18.4 ± 0.6
O=CO.OC1C=CCC1 | O=CO[C@@H]1CCC[C@@H]1O | 53.8 ± 0.4 | -15.9 ± 0.4
C#CC(=S)CO.CSCC(C)O | C#CC(S)(CO)[S+]([CH2-])CC(C)O | 32.8 ± 0.8 | +31.1 ± 0.8
O=C(O)CC1C=CCC1.c1ccoc1 | O=C(O)C[C@@H]1CCC[C@H]1c1ccoc1 | 94.0 ± 0.6 | -24.0 ± 0.6
C1=CC(c2cccs2)CC1.C=P | C=P[C@@H]1CCC[C@@H]1c1cccs1 | 30.8 ± 0.8 | -24.6 ± 0.8
O.OB(O)C1C=CCC1 | OB(O)[C@@H]1CCC[C@H]1O | 56.2 ± 0.6 | -9.2 ± 0.6
C=COC.NC1C=CCC1 | C[OH+][CH-]C[C@@H]1C=C[C@@H](N)C1 | 97.6 ± 0.7 | +65.0 ± 0.7
C/C(O)=C(\N)Br.CC1(S)C=CN1 | C/C(O[C@@H]1CN[C@]1(C)S)=C(\N)Br | 56.4 ± 0.8 | -19.8 ± 0.8
C1=CCCC1.[N-]=[N+]=N | [N-]=[N+]=NC1CCCC1 | 22.3 ± 0.6 | -18.7 ± 0.6
Cl.O=C(O)CC1C=CCC1 | O=C(O)C[C@@H]1CC[C@H](Cl)C1 | 35.5 ± 0.7 | -18.9 ± 0.7
C#N.FCC1C=CCC1 | C=NC1C=C(CF)CC1 | 43.8 ± 0.6 | -2.9 ± 0.6
COCC1C=CCC1.N | COC[C@@H]1CCC[C@@H]1N | 59.1 ± 0.6 | -12.9 ± 0.6
O=C(O)C1C=CCC1.O=[O+][O-] | O=C(O)C1C=C(OOO)CC1 | 35.8 ± 2.1 | -47.4 ± 0.7
C=CC1C=CCC1.C=CO | C=C[C@@H]1CCC[C@H]1CC=O | 30.5 ± 0.4 | -30.8 ± 0.4
C#N.CC1C=CCC1 | [C-]#[N+][C@@H]1CC[C@H](C)C1 | 60.4 ± 0.6 | -7.8 ± 0.6
CC(C)(C)C1C=CCC1.[SiH4] | CC(C)(C)[C@@H]1CCC[C@H]1[SiH3] | 52.7 ± 0.7 | -26.7 ± 0.7
C1=CCCC1.Nc1ccccc1 | NC1=CCC=CC1C1=CCCC1 | 60.0 ± 0.9 | +7.0 ± 0.8
C=[N+]=[N-].CP(C)C1C=CCC1 | C=NN[C@@H]1C=C[C@@H](P(C)C)C1 | 49.7 ± 0.8 | -15.4 ± 0.8
C=COC.FC(F)(F)C1C=CCC1 | CO[C@@H](C)[C@H]1CC=C[C@@H]1C(F)(F)F | 89.2 ± 0.9 | -23.7 ± 0.9